Loss of hydrogen cyanide, calculated (gas phase, no zero-point energy; products apart; closed-shell steps only; ±2 kJ/mol)

(barrier, reaction energy; kJ/mol)
- C#CC(=O)OC=N → C#CC(=O)O.C#N: 111, 15
- C=NC/C(C)=C/ON → C#N.C=C(C)CON: 192, 15
- C=NN[C@H]1C[C@H]1[C@H](C)S → C#N.C[C@H](S)[C@@H]1C[C@@H]1N: 256, -52
- N#CC=C=CN → C#CC=N.C#N: 335, 117
- CC(C=N)C(C)(C)Br → C#N.CCC(C)(C)Br: 422, 34
- CC(CF)(CC=N)PC#N → C#N.CC(C)(CF)PC#N: 436, 30